Loss of hydrogen chloride, calculated (gas phase, electronic energies; closed-shell steps only)

barrier in kcal/mol
CC1=CCC(Cl)C1=C=O>>CC1=CC=CC1=C=O.Cl  38.3 ± 0.7
CCC(O)(Cl)NO>>CC/C(O)=N/O.Cl  18.6 ± 0.5
CCCC(=O)C(O)(F)Cl>>CCCC(=O)C(=O)F.Cl  37.3 ± 0.7
N[C@H]1[C@H](O)[C@@H]1Cl>>Cl.NC1=CC1O  79.8 ± 0.4
CCN(C)CC(P)(Cl)SC>>CCN(C)CC(=P)SC.Cl  28.6 ± 0.7
N=C(S)C(N)Cl>>Cl.N=CC(=N)S  25.8 ± 0.5
C[C@H](O)[C@@]1(Cl)CC=C1S>>C/C(O)=C1\CC=C1S.Cl  58.6 ± 0.6
CC1(C)N=CCC(=O)C1(C)Cl>>C=C1C(=O)CC=NC1(C)C.Cl  62.0 ± 0.8
CN(Cl)C1=CC1[SiH3]>>C=NC1=CC1[SiH3].Cl  42.2 ± 2.1
C[C@H]1C(O)=C(Cl)C[C@H]1C>>C[C@H]1C(=O)C=C[C@H]1C.Cl  87.4 ± 2.1